Isomers, calculated energies in kcal/mol (gas phase, electronic energies; best shapes found; machine-learned potential, ±0.6 kcal/mol)

C[C@@H]1OC[C@@H](Cl)O1  0.0
ClCC1OCCO1  7.1
CCOC(Cl)C=O  9.2
ClC1COCCO1  11.7
O=CCOCCCl  14.2
C=COCC(O)Cl  16.0
C=COC(Cl)CO  16.4
C=C(Cl)OCCO  19.7
OCCO/C=C\Cl  21.4

C=CNC(=O)C1=CC1  0.0
C=CNC#CCC=O  3.4
C=CNC1=C2CC2O1  50.1

O[C@@H]1CC[C@@H](Cl)S1  0.0
OC[C@@H]1C[C@H](Cl)S1  17.3
O/C=C\CC(S)Cl  18.9

CNC(=N)N(S)CN  0.0
CN/C(N)=[N+](/[S-])CN  0.2
C/N=C(/N)N(S)CN  6.8
C/N=C(\[NH-])[NH+](S)CN  43.9

CCC(Cl)C(=O)C(C)C  0.0
CC/C=C(/OC)C(C)Cl  21.2
C/C=C(\OC)C(Cl)CC  22.8

CC(=O)C(F)C(=O)CS  0.0
CC(=O)C(O)/C(F)=C\S  9.1
C[C@@]1(O)SC[C@@]2(F)O[C@H]21  9.6
CC(=O)[C@@H]1O[C@]1(F)CS  16.6
C=C(O)[C@@H]1O[C@]1(F)CS  25.2
C/C(O)=C/O/C(F)=C/S  26.4
C/C(O)=C1\OC1(F)CS  38.5

FC=C=C(Cl)N=C=S  0.0
C#CC(F)(Cl)N=C=S  0.9
C#C/C(Cl)=N\C(F)=S  6.7
FC1=NC(Cl)=C=CS1  9.3

N[C@@H]1C[C@@H](Br)CC1=S  0.0
NC1CCC(Br)=C1S  2.0
N[C@@H]1CC[C@@H](Br)C1=S  2.4
S[C@@]12N[C@@H]1CC[C@H]2Br  15.4

BrCC1CCOC1  0.0
C=C(CBr)CCO  6.6
CC1(CBr)CCO1  11.2
OCCC1(Br)CC1  15.2

CC(=S)C=C=CC(C)Br  0.0
C=C(S)C#CCC(C)Br  7.0
CC(S)=C=C=CC(C)Br  12.3
CC1=C(/C=C/C(C)Br)S1  13.7
C[C@@H](S)C#C[C@H]1C[C@@H]1Br  19.7
C[C@@H](S)C#C[C@@H]1C[C@H]1Br  19.8